Computed reactions, easiest found (gas phase, electronic energies; reactants and products apart; closed-shell steps only; machine-learned potential)

# C/C=C(\O)C(=S)C(C)Cl
  C[C@H](Cl)[C@]1(S)C(=O)[C@H]1C   ΔE +90 ± 3 kJ/mol, barrier 146 ± 3 kJ/mol
  CCC(=O)/C(S)=C(\C)Cl   ΔE -8 ± 3 kJ/mol, barrier 228 ± 3 kJ/mol
  C[C@H](Cl)/C(S)=C1/O[C@H]1C   ΔE +119 ± 3 kJ/mol, barrier 234 ± 9 kJ/mol
  CCC(=O)[C@]1(S)C[C@@H]1Cl   ΔE +36 ± 3 kJ/mol, barrier 240 ± 9 kJ/mol
  C=C/C(O)=C(\S)C(C)Cl   ΔE +28 ± 3 kJ/mol, barrier 252 ± 3 kJ/mol

# CC1=CNC(Cl)C(O)=C1
  Cc1cncc(O)c1.Cl   ΔE -29 ± 3 kJ/mol, barrier 22 ± 3 kJ/mol
  CC1=C[C@H](O)[C@H](Cl)N=C1   ΔE +38 ± 3 kJ/mol, barrier 240 ± 3 kJ/mol
  CC1=CNC(Cl)C(=O)C1   ΔE -12 ± 3 kJ/mol, barrier 268 ± 3 kJ/mol

# C[C@H]1[C@@H](C)NC[C@H]1N
  C[C@H]1NC=C[C@H]1C.N   ΔE +40 ± 2 kJ/mol, barrier 311 ± 2 kJ/mol
  C[C-]1[C@@H](C)NC[C@H]1[NH3+]   ΔE +353 ± 2 kJ/mol, barrier 376 ± 2 kJ/mol
  CCC(C)NCC=N   ΔE +47 ± 2 kJ/mol, barrier 410 ± 2 kJ/mol
  C/C=N\CC(N)CC   ΔE +39 ± 2 kJ/mol, barrier 443 ± 2 kJ/mol

# CC1=CN/C1=N\C1C=C1
  CC(=C=NC1C=C1)C=N   ΔE -33 ± 3 kJ/mol, barrier 83 ± 3 kJ/mol

# C[C@H](F)[C@H](O)CF
  C=CC(O)CF.F   ΔE +72 ± 2 kJ/mol, barrier 251 ± 2 kJ/mol
  C/C=C(\O)CF.F   ΔE +44 ± 2 kJ/mol, barrier 266 ± 2 kJ/mol
  C=C(O)C(C)F.F   ΔE +35 ± 2 kJ/mol, barrier 276 ± 2 kJ/mol
  CC(=O)C(C)F.F   ΔE -12 ± 2 kJ/mol, barrier 279 ± 2 kJ/mol
  CC(F)/C=C\F.O   ΔE +72 ± 2 kJ/mol, barrier 324 ± 2 kJ/mol
  C/C(F)=C/CF.O   ΔE +51 ± 2 kJ/mol, barrier 339 ± 2 kJ/mol
  C[C@@H](CF)[C@@H](O)F   ΔE -33 ± 2 kJ/mol, barrier 475 ± 2 kJ/mol

# S=COC1CCCC1
  C1=CCCC1.O=CS   ΔE +64 ± 2 kJ/mol, barrier 168 ± 2 kJ/mol
  C1=CCCC1.OC=S   ΔE +68 ± 2 kJ/mol, barrier 244 ± 2 kJ/mol
  S[C@H]1O[C@H]2CC[C@@H]1C2   ΔE 0 ± 2 kJ/mol, barrier 315 ± 2 kJ/mol
  S[C@H]1O[C@H]2CCC[C@@H]12   ΔE +41 ± 2 kJ/mol, barrier 325 ± 2 kJ/mol
  O=CCCCCC=S   ΔE +51 ± 2 kJ/mol, barrier 385 ± 2 kJ/mol

# CN1CN1CF.O=C(O)OCBr
  OC(O)(CN1CN1CF)OCBr   ΔE -1 ± 4 kJ/mol, barrier 361 ± 4 kJ/mol

# OCC1C=C[CH+]C=C1
  C1=C[C@@H]2C=C[C@H]1C[OH+]2   ΔE +63 ± 2 kJ/mol, barrier 64 ± 1 kJ/mol
  [OH+]=CC1C=CC=CC1   ΔE +20 ± 1 kJ/mol, barrier 145 ± 1 kJ/mol
  C1=C[C@H]2C[OH+][C@H]3[C@@H]1[C@H]32   ΔE +92 ± 2 kJ/mol, barrier 192 ± 1 kJ/mol